[1,2] hydrogen shift: 6 computed examples (electronic energies, gas phase; closed-shell steps only; machine-learned potential, ±0.6 kcal/mol)

(reaction energy; kcal/mol)
CC1=NC[C@H](C)[C@@]1(C)C#N → CC1=[NH+][CH-][C@H](C)[C@@]1(C)C#N: 39.6
C/N=N/Cc1cccs1 → C[N-]/[NH+]=C\c1cccs1: 13.3
C/N=N\CC(C)(C)C → C=[NH+][N-]CC(C)(C)C: 9.9
C/N=N/CC(F)(F)F → C/N=[NH+]/[CH-]C(F)(F)F: 22.8
C/N=N/CCCl → C=[NH+][N-]CCCl: 21.2
CSC1=NNC1C(=O)CF → CSC1=[NH+][N-]C1C(=O)CF: 26.1